Loss of formaldehyde, calculated barrier and reaction energy (gas phase, electronic energies; products apart, ions in contact; closed-shell steps only)

barrier, reaction energy in kcal/mol
C#CCCC#[N+]COC>>C#CCCC=[N+]=C.C=O  31.3 ± 0.6  10.0 ± 0.7
CCC1=C=CCCC1CO>>C=O.CCC1=CCCC=C1  38.2 ± 0.4  -19.7 ± 0.4
C=C1N(CO)C1(C)C>>C=C1NC1(C)C.C=O  46.1 ± 0.6  17.7 ± 0.6
CCC(/C=C(\F)CN=O)CO>>C=O.CC/C=C\C(F)CN=O  53.3 ± 0.8  20.8 ± 0.8
O=C(O)CCC(=O)/C=C(\O)CCO>>C=C(O)CC(=O)CCC(=O)O.C=O  57.8 ± 0.6  31.8 ± 0.5
C=C(CC)C(=O)OCF>>C=C(CC)C(=O)F.C=O  59.5 ± 0.6  18.7 ± 0.6
CCC/C(C)=C(\C#N)CO>>C=O.CCCC(C)=C=C=N  61.6 ± 0.7  57.4 ± 0.7
COCC(=O)/C=C(/O)C(F)F>>C=C(O)/C=C(/O)C(F)F.C=O  65.7 ± 0.8  18.5 ± 0.8
N#C/C(O)=C/C(=O)CO>>C=O.N#CC(O)C=C=O  76.8 ± 0.6  40.9 ± 0.6
C=C(S)N(COC)NC>>C=O.CC/C(S)=N/NC  76.8 ± 0.6  -6.8 ± 0.6
CO/C(CN)=N\N>>C=O.NC/C=N/N  88.2 ± 0.5  19.0 ± 0.5
CC(C)CC(=O)/C=C(\O)CCO>>C/C(O)=C/C(=O)CC(C)C.C=O  92.3 ± 0.5  17.1 ± 0.5
CC(C)(N)[C@@H](CO)[C@H](S)Br>>C=O.CC(C)(N)CC(S)Br  92.7 ± 0.7  17.7 ± 0.7
CN(C)/C(O)=C/C(=O)CO>>C=O.CN(C)C(O)C=C=O  92.8 ± 0.7  52.4 ± 0.7
C=C(C)/C(O)=C/C(=O)CCO>>C=C(C)/C(O)=C/C(C)=O.C=O  94.9 ± 0.5  20.6 ± 0.4
CCC(/C=C(\F)CN=O)CO>>C=O.CCC/C=C(\F)CN=O  95.3 ± 0.8  19.0 ± 0.8
CCC1CCC/C1=C\OC>>C=C1CCCC1CC.C=O  104.2 ± 0.4  11.5 ± 0.4
CS(=O)(=O)CC(=O)/C=C(/O)CO>>C=O.CS(=O)(=O)CC(=O)/C=C/O  115.3 ± 0.8  24.5 ± 0.8